Isomers, calculated energies in kcal/mol (gas phase, no zero-point energy; best shapes found; ±0.6 kcal/mol)

isomer,energy
O[C@H]1CCC[C@@H]1CF,0
CCCCC(F)C=O,7
CCCC(C=O)CF,8
CCC/C(=C\O)CF,13
CCC/C(=C/O)CF,14

isomer,energy
CN[C@]12CC[C@@H](CN)[C@H]1S2,0
CNC1=C(S)C(CN)CC1,1
C/[NH+]=C1\CC[C@H](CN)[C@@H]1[S-],14

isomer,energy
FC1(Cl)CC=NC1,0
F[C@H]1CC=N[C@H]1Cl,4
F[C@H]1CN=C[C@H]1Cl,5
[C-]#[N+]CC(C)(F)Cl,15

isomer,energy
C[C@H]1P[C@](C)(Cl)N1NO,0
C=C(Cl)N(NO)C(C)P,16
C[C-](Cl)/[N+](=N/O)C(C)P,30